Isomers by computed energy, kcal/mol (electronic energies, gas phase; best shapes found; from a machine-learned potential, ±0.6 kcal/mol)

isomer,energy
CCC1(S)SCCC1=S,0
CC1(CS)SCCC1=S,0
CCSC1(C)CSC1=S,6
C=CC(=S)C(C)(S)CS,21
CS[S+]1CCC([S-])=C1C,22